Loss of ethylene: 12 computed examples (gas phase, electronic energies; products apart; closed-shell steps only; from a machine-learned potential, ±0.6 kcal/mol)

(barrier, reaction energy; kcal/mol)
CCN=C=C(N)[SiH](C)N | C=C.C[Si@H](N)[C@@H](N)C#N | 37.9 | -0.3
C=C1SN=CN1CC | C=C.Cc1ncns1 | 49.2 | 3.1
CCC(Cl)(CNN)C(C)=O | C/C(O)=C(\Cl)CNN.C=C | 61.0 | 38.4
C=CC(CC)(CN=C)C(C)=O | C=C.C=NC/C(=C\C)C(C)=O | 62.2 | 21.3
CCOSC(=O)NSCl | C=C.O=C(NSCl)SO | 62.2 | 21.5
CC[C@H]1O[Si@H](C)CC1=O | C=C.C[SiH]1CC(O)=CO1 | 62.5 | 41.8
CCC(S)(CO)C(=O)CO | C=C.OC/C(O)=C(\S)CO | 64.5 | 38.9
CCC(=C=N)C(C)(C)N | C=C.CC(C)(N)C#CN | 66.2 | 38.5
CCOC(C)(Cl)C(C)(C)NC | C=C.CNC(C)(C)C(C)(O)Cl | 67.1 | 17.6
CCO[C@]1(SN)O[C@@H]1C | C=C.C[C@H]1O[C@]1(O)SN | 67.2 | 16.9
COCCP(S)OC | C=C.COP(S)OC | 71.0 | 4.4
C=CC(N)(F)CCC | C=C.CCCC(=N)F | 105.7 | 18.6